Calculated relative energies of isomers, eV (gas phase, electronic energies; best shapes found)

CN1[SiH2]CN=CC1=S < CN1[SiH2]CN=C=C1S < C[NH+]1[SiH2]CN=C=C1[S-]
0.00, 2.12 ± 0.02, 2.87 ± 0.02

CCC(=N)C(C)NC(=O)Cl < CCC1=N[C@](O)(Cl)N[C@@H]1C < CC/C(=N/C(=O)Cl)C(C)N
0.00, 0.29 ± 0.03, 0.45 ± 0.03

CCC(=O)[C@H](F)[C@H](C)C=N < CCC1=C(F)C(C)CNO1 < C=C(C)/C(F)=C(/CC)ON
0.00, 1.58 ± 0.03, 2.26 ± 0.03

CC1(S)CC/C(=N/N)C1 < C[C@]12CC[C@H](C1)N(N)S2 ≈ C[C@]1(S)CC[C@@H](N=N)C1 < CC1(SN=N)CCCC1 < C[C@]12CC[C@H](C1)[NH2+][N-]S2
0.00, 0.36 ± 0.03, 0.36 ± 0.03, 0.51 ± 0.03, 1.49 ± 0.03

CC1=CC(=O)CN1 < CC#CC(=O)CN < CC(=C=C=O)CN < C=C=C=C(O)CN < CC=C=C([O-])C=[NH2+]
0.00, 1.62 ± 0.02, 1.74 ± 0.02, 2.46 ± 0.02, 2.57 ± 0.02

C=C(NC)NOC=O < CNC1=NOCOC1 < C/N=C1\COCON1 < CN/C(=C/OC)N=O
0.00, 0.16 ± 0.02, 0.51 ± 0.02, 1.45 ± 0.09